Loss of carbon monoxide, calculated reaction energy (electronic energies, gas phase; products apart; closed-shell steps only; ±0.5 kcal/mol)

reaction energy in kcal/mol
N=C/N=N\C(=O)Br>>N=C/N=N\Br.[C-]#[O+]  4.6
C=C1SC(=O)[C@@H](O)[C@@H]1[SiH2]F>>C=C(S)C(C=O)[SiH2]F.[C-]#[O+]  20.6
O=CC1=NCCC1>>[C-]#[O+].[C]1CCCN1  36.8
O=C1C(Cl)=CC1O>>O=C/C=C/Cl.[C-]#[O+]  -11.4
O=Cc1sn(Cl)c(=O)c1F>>O=c1c(F)csn1Cl.[C-]#[O+]  1.2
O=C(Cl)[C@@]12C[C@@H](CN1)O2>>Cl[C@@]12C[C@@H](CN1)O2.[C-]#[O+]  7.0
CCC(O)CC(=O)Br>>CCC(O)CBr.[C-]#[O+]  11.1
CC1(CC=O)CCCC1=O>>C=C(C)C(=O)CCC.[C-]#[O+]  16.6